Loss of ketene: 12 computed examples (gas phase, no zero-point energy; closed-shell steps only)

barrier in kcal/mol
- C=C(O)C(C)(N)CCF → C=C=O.CC(N)CCF: 92.0 ± 2.1
- O=CCO[SiH2]C(F)(F)F → C=C=O.O[SiH2]C(F)(F)F: 88.9 ± 0.6
- CC(=O)C1(C(C)=O)CC1 → C=C=O.CC(=O)C1CC1: 87.8 ± 0.4
- C=C(N=C=C=O)OC → C=C=O.CC(=O)C#N: 57.7 ± 0.7
- C=COC(=C=C(C)C)CN=O → C=C=O.CC(C)C#CCN=O: 50.9 ± 0.8
- CC(=O)O[SiH2]OCS → C=C=O.O[SiH2]OCS: 72.5 ± 0.6
- CC(=O)NCO[SiH2]C1CCC1 → C=C=O.NCO[SiH2]C1CCC1: 77.9 ± 0.8
- CO[SiH2]CC(C)=O → C=C=O.CO[SiH2]C: 92.6 ± 0.5
- C#COC(C)C(=C)C → C=C=O.C=CC(=C)C: 30.2 ± 0.3
- C=C(F)C(O)C=C=O → C=C(F)C=O.C=C=O: 57.4 ± 0.6
- C#COCCC(=C)C → C=C=O.C=CC(=C)C: 32.4 ± 0.4
- CC(=O)CCO[SiH3] → C=C=O.CCO[SiH3]: 93.6 ± 0.5